Calculated start, saddle point and product (gas phase, no zero-point energy; from a machine-learned potential, ±3 kJ/mol)

C[C@@H](O)N([SiH3])[C@@](C)(F)SS → C/C(F)=N/C(C)O.[SiH3]SS

22
reactant, positions in Å
C -1.900 -0.052 -1.446
C -0.751 -0.981 -1.098
O 0.137 -1.131 -2.189
N -0.031 -0.669 0.145
Si 0.634 -2.020 1.023
C 0.420 0.664 0.375
C 1.690 0.765 1.183
F 0.685 1.289 -0.850
S -0.974 1.559 1.186
S -0.302 3.475 1.388
H -2.388 -0.455 -2.332
H -1.557 0.956 -1.666
H -2.622 -0.004 -0.634
H -1.159 -1.978 -0.951
H 0.521 -0.267 -2.364
H -0.167 -3.182 0.612
H 0.493 -1.791 2.472
H 2.060 -2.275 0.741
H 1.564 0.296 2.157
H 1.928 1.815 1.333
H 2.502 0.287 0.637
H -0.648 3.932 0.175

22
transition state, 157 kJ/mol above the reactant
C -1.479 -0.335 -1.684
C -0.169 -1.066 -1.476
O 0.724 -0.952 -2.536
N 0.481 -0.661 -0.180
Si 0.025 -1.685 1.254
C 0.960 0.521 -0.020
C 1.738 1.074 1.092
F 0.908 1.334 -1.057
S -1.437 0.842 1.841
S -0.901 2.782 2.333
H -1.993 -0.790 -2.527
H -1.307 0.719 -1.893
H -2.101 -0.391 -0.794
H -0.344 -2.133 -1.349
H 0.675 -0.060 -2.886
H -1.437 -1.749 1.283
H 0.763 -1.348 2.465
H 0.522 -2.988 0.755
H 1.855 0.364 1.899
H 1.208 1.962 1.468
H 2.708 1.376 0.695
H -1.266 3.420 1.209

22
product, 28 kJ/mol relative to the reactant
C -1.470 0.673 -1.782
C -0.418 -0.376 -1.475
O 0.378 -0.697 -2.588
N 0.340 0.032 -0.292
Si -0.408 -2.201 1.980
C 1.295 0.834 -0.348
C 2.118 1.310 0.792
F 1.716 1.402 -1.522
S -2.253 -1.131 1.685
S -1.774 0.739 2.417
H -2.083 0.335 -2.614
H -0.995 1.617 -2.051
H -2.109 0.835 -0.915
H -0.901 -1.311 -1.204
H 0.800 0.108 -2.900
H -0.673 -3.344 2.876
H 0.574 -1.296 2.592
H 0.066 -2.730 0.689
H 1.757 0.863 1.711
H 2.069 2.395 0.855
H 3.159 1.033 0.630
H -1.054 1.145 1.360

Bond lengths, start to saddle to product (Å; atoms in order): N4–Si5 1.74, 1.82, 3.27; C6–S9 1.85, 3.05, 4.54; Si5–S9 3.93, 2.98, 2.15


CCO/C(C)=N/CO → C=C.CC(=O)NCO (loss of ethylene)

19
reactant, positions in Å
C -1.962 -0.178 -1.675
C -1.901 -0.806 -0.301
O -1.300 0.085 0.650
C 0.043 0.097 0.716
C 0.511 1.109 1.715
N 0.741 -0.669 -0.022
C 2.180 -0.587 0.115
O 2.710 0.656 -0.308
H -2.493 -0.838 -2.359
H -0.959 -0.015 -2.061
H -2.490 0.773 -1.635
H -2.898 -0.987 0.093
H -1.339 -1.737 -0.318
H 1.438 0.798 2.187
H -0.258 1.264 2.467
H 0.704 2.052 1.207
H 2.499 -0.702 1.152
H 2.610 -1.399 -0.469
H 2.514 0.746 -1.243

19
transition state, 202 kJ/mol above the reactant
C -1.520 -0.548 -1.575
C -2.234 -0.718 -0.368
O -1.161 -0.612 1.123
C 0.042 -0.218 0.955
C 0.645 0.647 2.029
N 0.685 -0.575 -0.138
C 1.963 0.022 -0.436
O 1.903 1.408 -0.731
H -1.491 -1.404 -2.239
H -0.270 -0.613 -1.032
H -1.612 0.413 -2.065
H -2.843 0.086 0.015
H -2.584 -1.703 -0.100
H 1.497 0.139 2.481
H -0.103 0.830 2.793
H 0.998 1.586 1.610
H 2.637 -0.065 0.414
H 2.392 -0.525 -1.277
H 1.409 1.513 -1.547

19
product, 8 kJ/mol relative to the reactant
C -1.730 -1.125 -2.540
C -2.266 -1.323 -1.337
O -1.186 -0.247 1.732
C -0.048 0.110 1.494
C 0.807 0.834 2.501
N 0.529 -0.153 0.277
C 1.780 0.368 -0.180
O 1.759 1.747 -0.496
H -1.394 -1.950 -3.153
H -0.089 -0.587 -0.391
H -1.623 -0.131 -2.953
H -2.599 -0.507 -0.713
H -2.379 -2.318 -0.928
H 1.680 0.234 2.760
H 0.210 0.998 3.391
H 1.156 1.785 2.102
H 2.537 0.270 0.594
H 2.083 -0.226 -1.042
H 1.122 1.883 -1.203

Changing bonds at start, saddle and product (Å; atoms numbered as listed): C1–H10 1.09, 1.36, 2.76; C2–O3 1.44, 1.84, 3.43; N6–H10 2.74, 1.31, 1.01